Substituent effects on [R]CC[Se](C)=O ([1,3] hydrogen shift), computed (gas phase, no zero-point energy; lowest routes found; ±0.6 kcal/mol)

R = cyclobutyl: C[Se](=O)CCC1CCC1 → [CH2-][Se+](O)CCC1CCC1

barrier, reaction energy (kcal/mol)
- dimethylphosphino  42  +20
- chloro  43  +19
- H  42  +19
- methyl  42  +19
- dimethylamino  43  +20
- trifluoromethoxy  43  +20
- ethyl  42  +19
- tert-butyl  41  +19
- methylthio  42  +19
- 2-hydroxyethyl  41  +20
- chloromethyl  43  +20
- amino  43  +21
- difluoromethyl  42  +20
- cyclobutyl  41  +20
- methoxymethyl  42  +18
- fluoromethyl  43  +20
- fluoro  41  +19
- cyclopropyl  41  +19
- bromo  42  +19
- trifluoromethyl  42  +20
- methoxy  44  +20